Easiest reactions found, calculated (gas phase, no zero-point energy; relative to separate molecules; products apart, ions in contact; closed-shell steps only)

C/N=C(/N)Br.PC1=CS1
* CN(C(=[NH2+])Br)/C(P)=C/[S-], reaction energy -26.7 ± 0.6 kcal/mol; barrier 6.1 ± 0.6 kcal/mol
C=C=C(N)C#N.O=CC(=O)CCl
* C=C(C(=N)C#N)C(O)(C=O)CCl, reaction energy -37.9 ± 0.8 kcal/mol; barrier 8.5 ± 0.9 kcal/mol
* C=CC(N)(C#N)O/C(C=O)=C\Cl, reaction energy -18.8 ± 0.9 kcal/mol; barrier 25.0 ± 0.8 kcal/mol
* N#C/C(N)=C\CO/C(C=O)=C\Cl, reaction energy -25.0 ± 0.9 kcal/mol; barrier 28.0 ± 0.8 kcal/mol
* C=C=C(N)C(=N)O/C(C=O)=C\Cl, reaction energy -7.0 ± 0.9 kcal/mol; barrier 31.6 ± 0.8 kcal/mol
* C#CC(N)(C#N)OCC(=O)CCl, reaction energy -3.4 ± 0.9 kcal/mol; barrier 33.7 ± 0.8 kcal/mol
C[C@@H]1CCN[C@H](O)S1
* CC(S)CCNC=O, reaction energy -6.3 ± 0.6 kcal/mol; barrier 38.0 ± 0.6 kcal/mol
* CC(S)CC/N=C\O, reaction energy +9.8 ± 0.6 kcal/mol; barrier 42.2 ± 0.6 kcal/mol
* CC(CCN)SC=O, reaction energy +2.4 ± 0.6 kcal/mol; barrier 43.0 ± 0.6 kcal/mol
* CC(S)CC/N=C/O, reaction energy +6.4 ± 0.6 kcal/mol; barrier 44.7 ± 0.6 kcal/mol
* CC1CCN=CS1.O, reaction energy +6.3 ± 0.6 kcal/mol; barrier 46.9 ± 0.6 kcal/mol
* C=C[C@@H](C)S[C@H](N)O, reaction energy +15.9 ± 0.6 kcal/mol; barrier 81.1 ± 0.6 kcal/mol
C[BH-]1[NH2+]C1(S)C(C)C
* CB(N)C(S)C(C)C, reaction energy -38.5 ± 0.6 kcal/mol; barrier 28.8 ± 0.6 kcal/mol
* C[BH-]1[NH+]=C1C(C)C.S, reaction energy +30.4 ± 0.6 kcal/mol; barrier 54.7 ± 0.6 kcal/mol
* CCC.C[BH-]1[NH2+]C1=S, reaction energy +28.8 ± 0.6 kcal/mol; barrier 82.8 ± 0.6 kcal/mol
C/C=C1/[C@@H](N)CC[C@@H]1F
* C/C=C1\C=CCC1N.F, reaction energy +10.0 ± 0.7 kcal/mol; barrier 58.5 ± 0.6 kcal/mol
F[SiH2]C1CC1
* C=CC[SiH2]F, reaction energy -5.4 ± 0.4 kcal/mol; barrier 62.0 ± 2.0 kcal/mol
* C1[C@@H]2[SiH2][C@H]12.F, reaction energy +76.9 ± 0.3 kcal/mol; barrier 85.1 ± 0.3 kcal/mol
* FCCC=[SiH2], reaction energy +66.1 ± 0.3 kcal/mol; barrier 92.0 ± 0.4 kcal/mol
C/C(O)=C(\F)C(C)(F)CN
* CC(=O)/C(F)=C(/C)CN.F, reaction energy +1.5 ± 0.7 kcal/mol; barrier 28.6 ± 0.7 kcal/mol
* CC(=O)[C@@H](F)[C@](C)(F)CN, reaction energy -10.5 ± 0.7 kcal/mol; barrier 57.3 ± 0.7 kcal/mol
* C.CC(=O)/C(F)=C(/F)CN, reaction energy +14.3 ± 0.7 kcal/mol; barrier 71.7 ± 0.7 kcal/mol
* C.CC(=O)/C(F)=C(\F)CN, reaction energy +16.4 ± 0.7 kcal/mol; barrier 76.0 ± 0.7 kcal/mol
C=C(Cl)C(=C=S)NCC
* CCNC1=C(Cl)CC1=S, reaction energy -10.7 ± 0.6 kcal/mol; barrier 21.8 ± 0.7 kcal/mol
* C=C(Cl)/C(C=S)=N\CC, reaction energy -5.7 ± 0.6 kcal/mol; barrier 55.4 ± 2.1 kcal/mol
* C#CC(=C=S)NCC.Cl, reaction energy +33.3 ± 0.6 kcal/mol; barrier 56.6 ± 0.6 kcal/mol
[O-]C(O)(CCc1ccccc1)OO
* O.O=C(CCc1ccccc1)O[O-], reaction energy -4.0 ± 0.5 kcal/mol; barrier 16.1 ± 0.5 kcal/mol
C=NO/C(CC)=N/CCC
* C#N.CCCNC(=O)CC, reaction energy -47.2 ± 0.7 kcal/mol; barrier 28.8 ± 0.7 kcal/mol
C/N=C(/C)C#N.C=COC(C)Br
* C=N[C@@](C)(C#N)[C@@H](C)O[C@@H](C)Br, reaction energy -21.9 ± 0.8 kcal/mol; barrier 31.7 ± 0.8 kcal/mol
C=C[Si]1(S)C=CC1=N
* C=C/[Si](S)=C\C=C=N, reaction energy +32.3 ± 0.6 kcal/mol; barrier 47.7 ± 0.6 kcal/mol
* C=CC(=N)[Si](=S)C=C, reaction energy +0.4 ± 0.6 kcal/mol; barrier 48.6 ± 0.6 kcal/mol
* C=C[Si](=S)/C=C\C=N, reaction energy -2.3 ± 0.6 kcal/mol; barrier 48.8 ± 0.6 kcal/mol
* C=C.N=C1C=C[Si]1=S, reaction energy +24.9 ± 0.6 kcal/mol; barrier 49.2 ± 0.6 kcal/mol
* C[C@@H]1S[Si@]12C=CC2=N, reaction energy +7.0 ± 0.6 kcal/mol; barrier 57.6 ± 0.6 kcal/mol
* C=C[Si@@]12S[C@@H]1CC2=N, reaction energy +15.0 ± 0.6 kcal/mol; barrier 66.6 ± 0.6 kcal/mol
* C=C[Si](S)(C#N)C=C, reaction energy -22.6 ± 0.6 kcal/mol; barrier 82.8 ± 0.6 kcal/mol